Computed reactions, easiest found (gas phase, electronic energies; relative to separate molecules; products apart, ions in contact; closed-shell steps only)

# C[C@@]1(C#CCl)C[C@H]1CN
1. C=C(C#CCl)CCCN; reaction energy -7 ± 1 kcal/mol, Ea = 70 ± 2 kcal/mol
2. C=C(C#CCl)C(C)CN; reaction energy -7 ± 1 kcal/mol, Ea = 72 ± 2 kcal/mol
3. C[C@@]12/C(=C\Cl)[C@@H]1[C@H]2CN; reaction energy 4 ± 1 kcal/mol, Ea = 85 ± 2 kcal/mol

# C#CCC1CS1.O=C=C(S)NO
1. C=C(CC1CS1)C(=O)C(=S)NO; reaction energy -66 ± 1 kcal/mol, Ea = 21 ± 1 kcal/mol
2. O=C(/C=C/CC1CS1)/C(S)=N\O; reaction energy -58 ± 1 kcal/mol, Ea = 25 ± 1 kcal/mol
3. C=C(CC1CS1)ONC(S)=C=O; reaction energy -31 ± 1 kcal/mol, Ea = 51 ± 1 kcal/mol

# CC(=O)C([O-])CF
1. C=C([O-])C(O)CF; reaction energy -9 ± 1 kcal/mol, Ea = 18 ± 1 kcal/mol
2. CC(=O)C1CO1.[F-]; reaction energy 6 ± 1 kcal/mol, Ea = 21 ± 1 kcal/mol
3. CC([O-])(C=O)CF; reaction energy 0 ± 1 kcal/mol, Ea = 24 ± 1 kcal/mol
4. CC(=O)C(O)[CH-]F; reaction energy 26 ± 1 kcal/mol, Ea = 40 ± 1 kcal/mol
5. C/C([O-])=C(\O)CF; reaction energy -1 ± 1 kcal/mol, Ea = 43 ± 1 kcal/mol

# N/C(S)=C/CCF
1. [NH3+]/C([S-])=C/CCF; reaction energy 18 ± 1 kcal/mol, Ea = 32 ± 1 kcal/mol
2. N=C=CCCF.S; reaction energy 27 ± 1 kcal/mol, Ea = 63 ± 1 kcal/mol